Calculated reactions (gas phase, no zero-point energy; closed-shell steps only; machine-learned potential, ±3 kJ/mol)

reactant: C[C@@H](Cl)C(=[O:1])[C@@:2]1(C)C[C@@H:3]1[CH3:4]
product: CC(Cl)/C([OH:1])=[C:2](/C)C[CH:3]=[CH2:4]
bonds: broken C2–C3, C4–H5; formed O1–H5
reaction energy: +28 kJ/mol
barrier: 270 kJ/mol